Isomers by computed energy, kcal/mol (gas phase, electronic energies; best shapes found)

| isomer | energy |
|---|---|
| C=C(CC)/C(N)=C/N | 0.0 |
| CCC1=C(N)C(N)C1 | 8.3 ± 0.6 |
| CC1(/C(N)=C/N)CC1 | 8.4 ± 0.6 |
| CC/C(C)=C(/[NH-])C=[NH2+] | 28.5 ± 2.1 |

| isomer | energy |
|---|---|
| CCC1=NC(CO)CC1 | 0.0 |
| CC[C@@]12CC[C@@H](CO1)N2 | 2.1 ± 0.7 |
| CC=C=NC(CC)CO | 30.3 ± 0.6 |

| isomer | energy |
|---|---|
| OCC(=S)OCC1CO1 | 0.0 |
| OCC(=S)C1(CO)CO1 | 2.3 ± 0.7 |
| OCC1=COC1(S)CO | 6.3 ± 0.7 |
| OC[C@@]1(S)OC[C@]12CO2 | 14.5 ± 0.7 |

| isomer | energy |
|---|---|
| C/C(P)=C1/CNC1=N | 0.0 |
| C/C(P)=C1\CNC1=N | 0.3 ± 0.6 |
| C=C1C(=N)NC1(C)P | 1.5 ± 0.6 |
| CC1(P)NC2=C1CN2 | 68.9 ± 0.6 |

| isomer | energy |
|---|---|
| S[C@@H]1O[C@H]2CO[C@@H]1OC2 | 0.0 |
| O[C@@H](S)[C@H]1OC=CCO1 | 2.8 ± 0.6 |
| O[C@@H](S)[C@@H]1OC=CCO1 | 3.1 ± 0.6 |
| O[C@H]1CO[C@@H](C=S)OC1 | 6.6 ± 0.6 |
| OCC1COC=C(S)O1 | 8.7 ± 0.6 |

| isomer | energy |
|---|---|
| CCC(=N)CC | 0.0 |
| C/C=C(\N)CC | 3.4 ± 0.4 |
| C/C=C(/N)CC | 4.8 ± 0.4 |
| C=C(CC)NC | 10.2 ± 0.4 |
| CCC1(N)CC1 | 14.6 ± 0.4 |